Computed reactions, easiest found (electronic energies, gas phase; relative to separate molecules; products apart, ions in contact; closed-shell steps only; from a machine-learned potential)

reaction, barrier, reaction energy (kcal/mol)
C/C(=N\O)C(=O)C(C)C>>C/C([NH+]=O)=C(\[O-])C(C)C,56.1 ± 0.6,9.7 ± 0.6
C/C(=N\O)C(=O)C(C)C>>C[C]N(O)C(=O)C(C)C,63.7 ± 0.6,37.2 ± 0.7
C/C(=N\O)C(=O)C(C)C>>CC(C)=C(O)/C(C)=N/O,74.2 ± 0.6,10.2 ± 0.6
Cn1ncc(=O)o1.OC/C=C(/F)Br>>CN1N=CC(O)(OC/C=C(/F)Br)O1,39.5 ± 0.9,3.1 ± 0.9
Cn1ncc(=O)o1.OC/C=C(/F)Br>>CN1N=C[C@@H](O[C@](F)(Br)/C=C/O)O1,53.8 ± 0.9,-1.1 ± 0.9
Cn1ncc(=O)o1.OC/C=C(/F)Br>>CN1N=C=C(OC(F)(Br)CCO)O1,69.7 ± 0.9,42.0 ± 0.9
CC[C@@]1(O)C[C@@H]1[Si@@H](C)O>>CCC(=O)[C@H](C)[Si@@H](C)O,66.7 ± 0.7,-19.4 ± 0.6
C#C[C@@]1(O)OCC[C@@H]1C>>C#CC(=O)C(C)CCO,41.7 ± 0.4,4.4 ± 0.4
C#C[C@@]1(O)OCC[C@@H]1C>>C=C=C(O)C(C)CC=O,51.3 ± 0.4,3.4 ± 0.4
C#C[C@@]1(O)OCC[C@@H]1C>>C#C.CC1CCOC1=O,62.6 ± 0.4,-0.1 ± 0.4
C#C[C@@]1(O)OCC[C@@H]1C>>C=C1O[C@@]12OCC[C@@H]2C,75.9 ± 0.4,2.1 ± 0.4
C#C[C@@]1(O)OCC[C@@H]1C>>C#C/C(O)=C(\C)CCO,81.9 ± 0.4,10.5 ± 0.4
C[C@@H]1[C@@H](N)OC1(C)C>>C/C=C/N.CC(C)=O,45.7 ± 0.6,9.4 ± 0.6
C[C@@H]1[C@@H](N)OC1(C)C>>CC=C(C)C.NC=O,53.1 ± 0.6,-1.3 ± 0.6
C[C@@H]1[C@@H](N)OC1(C)C>>CC(C=N)C(C)(C)O,58.3 ± 0.6,-4.8 ± 0.6
C[C@@H]1[C@@H](N)OC1(C)C>>CC1=COC1(C)C.N,76.9 ± 0.6,28.1 ± 0.6
COC(N)([O-])/C=C/C(F)(F)F>>CO.N=C([O-])/C=C/C(F)(F)F,6.2 ± 0.8,-20.0 ± 0.8
COC(N)([O-])/C=C/C(F)(F)F>>COC(=O)C(N)[CH-]C(F)(F)F,21.1 ± 0.8,2.8 ± 0.8
COC(N)([O-])/C=C/C(F)(F)F>>CN.O=C([O-])/C=C/C(F)(F)F,77.8 ± 0.8,-28.5 ± 0.8
CC#CC(N)OCC>>CC=C=CN.CC=O,43.2 ± 0.6,7.1 ± 0.6
CC#CC(N)OCC>>CCOC(C)=C=CN,59.9 ± 0.6,-3.7 ± 0.6
CC#CC(N)OCC>>C=C=C=CN.CCO,67.3 ± 0.6,24.1 ± 0.6
CC#CC(N)OCC>>C#CC.CCOC=N,72.2 ± 0.6,9.5 ± 0.6
CC#CC(N)OCC>>C=C.CC#CC(N)O,73.1 ± 0.6,17.6 ± 0.6
CC(OS(C)(=O)=O)C(F)F>>C=CC(F)F.CS(=O)(=O)O,48.1 ± 0.7,18.8 ± 0.7
CC(OS(C)(=O)=O)C(F)F>>CC=C(F)F.CS(=O)(=O)O,59.4 ± 0.7,20.6 ± 0.7
CC(OS(C)(=O)=O)C(F)F>>C=S(=O)(O)OC(C)C(F)F,69.4 ± 0.7,48.6 ± 0.7
CC(OS(C)(=O)=O)C(F)F>>C/C(=C/F)OS(C)(=O)=O.F,72.8 ± 0.7,25.4 ± 0.7
C[C@@]1([SiH3])NC(=O)[C@@H]1F>>C/C([SiH3])=C/F.N=C=O,44.3 ± 0.6,3.5 ± 0.6
C[C@@]1([SiH3])NC(=O)[C@@H]1F>>CC1=NC(=O)C1F.[SiH4],87.0 ± 0.6,33.0 ± 0.6
C=C=C(C)CN=C(C)C>>C=NC(C)(C)CC#CC,35.1 ± 0.7,2.0 ± 0.7
C=C=C(C)CN=C(C)C>>C=CC1(C)CN1C(=C)C,43.4 ± 0.6,1.4 ± 0.6
C=C=C(C)CN=C(C)C>>C#CC1(C)CN1C(C)C,54.3 ± 0.6,16.6 ± 0.7
C=C=C(C)CN=C(C)C>>C=C=C(C)CNC(=C)C,64.3 ± 0.6,2.9 ± 0.6
C=C=C(C)CN=C(C)C>>C=C1CNC(C)(C)C1=C,65.3 ± 0.7,-22.4 ± 0.7
Cn1[nH]n(F)[nH]s1.NC(=S)OC=S>>Cn1s[nH]n(F)n1SCOC(N)=S,53.5 ± 0.9,-4.5 ± 0.9
Cn1[nH]n(F)[nH]s1.NC(=S)OC=S>>NC(S)(Cn1[nH]n(F)[nH]s1)OC=S,76.7 ± 0.9,0.8 ± 0.9
C=CCC1=CNO1.NCC1(F)C=C1>>FC1(CNCCCC2=CNO2)C=C1,55.7 ± 0.9,-18.4 ± 0.9